Easiest computed reactions found for N#Cc1ccco1, by partner (gas phase, electronic energies; reactants and products apart; closed-shell steps only; ±0.7 kcal/mol)

| partner | products | barrier (kcal/mol) | reaction energy (kcal/mol) |
|---|---|---|---|
| hydroxyborane | OB/N=C/c1ccco1 | 20.8 | -34.2 |
| performic acid | N#CC(=O)/C=C\C=O.O=CO | 22.1 | -46.0 |
| 1,3-butadiene | C=C[C@H]1C[C@H]2C=C[C@]1(C#N)O2 | 22.8 | -8.6 |
| cyclopentadiene | N#C[C@]12OC=C[C@H]1[C@@H]1C=C[C@H]2C1 | 24.5 | -14.0 |
| boron trifluoride | FB(F)/N=C(\F)c1ccco1 | 35.5 | 10.5 |
| hydrogen chloride | N=C(Cl)c1ccco1 | 38.4 | -6.3 |
| ethanol | CCOC(=N)c1ccco1 | 50.8 | -17.2 |
| methanol | COC(=N)c1ccco1 | 50.9 | -17.3 |
| water | N=C(O)c1ccco1 | 55.6 | -13.4 |